Calculated reaction path (electronic energies, gas phase; from a machine-learned potential, ±3 kJ/mol)

COC[O+](C)COCC(F)(F)F → C=O.C[O+](C)COCC(F)(F)F (loss of formaldehyde)

Reactant (Å):
C -0.7 2.5 -0.9
O -0.2 1.2 -0.9
C 0.7 0.8 0.0
O 0.4 -0.5 0.4
C -0.8 -0.7 1.1
C -1.9 2.6 0.1
F -2.8 1.7 -0.3
F -2.4 3.8 0.1
F -1.5 2.3 1.3
H 0.1 3.3 -0.5
H -1.0 2.8 -1.8
H 0.7 1.4 0.9
H 1.7 0.8 -0.4
H -1.6 -0.4 0.5
H -0.7 -0.2 2.0
H -0.9 -1.8 1.3
C 0.6 -1.5 -0.8
O 0.6 -2.8 -0.4
C 1.9 -3.2 0.2
H -0.3 -1.4 -1.4
H 1.5 -1.2 -1.3
H 2.7 -3.0 -0.5
H 2.1 -2.7 1.1
H 1.8 -4.3 0.4

Transition state (Å), 256 kJ/mol above it:
C -0.1 2.4 -0.7
O 0.2 1.0 -0.7
C 1.0 0.5 0.4
O 0.6 -0.7 0.7
C -0.7 -0.8 1.4
C -1.3 2.7 0.1
F -2.4 1.9 -0.3
F -1.7 3.9 0.1
F -1.1 2.4 1.4
H 0.7 3.0 -0.3
H -0.3 2.7 -1.7
H 0.9 1.2 1.2
H 2.0 0.5 0.0
H -1.5 -0.4 0.7
H -0.7 -0.2 2.3
H -0.9 -1.9 1.6
C -0.7 -2.0 -1.7
O -0.1 -2.8 -0.9
C 1.8 -2.5 0.1
H -1.5 -2.4 -2.3
H -0.5 -0.9 -1.6
H 2.2 -2.1 -0.8
H 2.1 -2.1 1.1
H 1.5 -3.5 0.2

Product (Å), at 38 kJ/mol:
C 0.4 3.0 -0.2
O 0.5 1.8 -0.8
C 1.3 0.9 -0.2
O 0.5 -0.4 -0.2
C -0.8 -0.4 0.3
C -0.8 3.1 0.8
F -1.9 2.7 0.3
F -0.9 4.3 1.3
F -0.5 2.2 1.8
H 1.3 3.4 0.2
H 0.1 3.7 -1.1
H 1.4 1.1 0.9
H 2.2 0.6 -0.7
H -1.4 0.3 -0.2
H -0.8 -0.3 1.4
H -1.2 -1.4 0.0
C -1.4 -4.5 -1.2
O -0.9 -3.5 -0.8
C 1.4 -1.5 0.3
H -1.0 -5.5 -1.0
H -2.2 -4.5 -2.0
H 2.3 -1.5 -0.2
H 1.5 -1.4 1.4
H 0.8 -2.4 0.1

Changing bonds at start, saddle and product (Å; atoms numbered as listed): O4–C17 1.58, 2.98, 4.63; O18–C19 1.44, 2.24, 3.21; O4–C19 3.02, 2.24, 1.47


N#C[C@@H](CC=O)C1=N[C@@H]1CF → N#CC(CC=O)C(=N)/C=C/F

Reactant (Å):
N -1.9 -1.8 -1.5
C -0.9 -1.3 -1.2
C 0.3 -0.6 -0.9
C 0.7 0.4 -2.0
C -0.3 1.6 -2.0
O -1.2 1.7 -1.2
C 0.4 -0.0 0.4
N 1.1 0.7 1.1
C -0.2 0.2 1.7
C -0.0 -0.8 2.8
F -1.1 -1.6 2.8
H 1.1 -1.4 -1.0
H 1.7 0.8 -1.7
H 0.8 0.0 -3.0
H -0.1 2.4 -2.8
H -1.0 1.0 1.8
H -0.0 -0.3 3.8
H 0.9 -1.3 2.7

Transition state (Å), 199 kJ/mol above it:
N -1.8 -1.6 -2.0
C -0.8 -1.2 -1.6
C 0.4 -0.7 -1.1
C 0.8 0.7 -1.7
C -0.2 1.8 -1.2
O -1.1 1.6 -0.4
C 0.5 -0.7 0.4
N 1.6 -0.4 1.0
C -0.7 -0.8 1.3
C -0.3 -0.4 2.6
F -1.0 -0.9 3.6
H 1.2 -1.4 -1.4
H 1.8 1.0 -1.3
H 0.8 0.7 -2.7
H 0.0 2.8 -1.6
H -1.7 -1.1 1.0
H -0.2 0.7 2.7
H 0.9 -0.6 2.4

Product (Å), at -103 kJ/mol:
N -2.2 -1.0 -1.7
C -1.1 -0.8 -1.4
C 0.3 -0.6 -1.0
C 0.9 0.7 -1.7
C 0.2 1.9 -1.2
O -0.7 2.0 -0.3
C 0.5 -0.6 0.5
N 1.6 -0.1 0.9
C -0.6 -1.2 1.4
C -0.9 -0.6 2.5
F -1.9 -1.1 3.3
H 0.8 -1.4 -1.4
H 1.9 0.8 -1.4
H 0.8 0.6 -2.7
H 0.5 2.9 -1.6
H -1.1 -2.0 1.0
H -0.5 0.4 2.9
H 1.7 -0.2 1.9

Changing bonds at start, saddle and product (Å; atoms numbered as listed): N8–C9 1.55, 2.33, 2.45; C10–H18 1.09, 1.23, 2.67; N8–H18 2.65, 1.60, 1.02


C#CC#C[C@H]1S[C@@H]1C → CC1C=C=C=C=CS1 ([1,5] shift of a group)

Reactant (Å):
C -0.6 2.0 4.1
C -0.6 1.5 3.0
C -0.6 0.9 1.8
C -0.7 0.4 0.7
C -0.7 -0.3 -0.6
S -0.9 0.8 -2.0
C 0.5 -0.2 -1.4
C 1.0 -1.4 -2.2
H -0.6 2.5 5.1
H -1.2 -1.2 -0.6
H 1.3 0.5 -1.1
H 1.6 -2.0 -1.6
H 0.1 -1.9 -2.6
H 1.5 -1.1 -3.1

Transition state (Å), 245 kJ/mol above it:
C -0.7 1.9 1.8
C -0.6 0.9 2.7
C -0.5 -0.3 2.3
C -0.5 -1.2 1.4
C -0.6 -0.9 0.1
S -0.7 1.2 -0.3
C 0.5 -0.2 -0.6
C 0.9 -0.5 -2.0
H -0.8 2.9 1.7
H -1.3 -1.4 -0.6
H 1.4 -0.0 0.1
H 1.5 -1.4 -2.1
H -0.0 -0.6 -2.6
H 1.5 0.4 -2.4

Product (Å), at 155 kJ/mol:
C -0.5 1.9 1.4
C -0.5 0.9 2.3
C -0.5 -0.4 2.3
C -0.6 -1.4 1.5
C -0.4 -1.3 0.1
S -0.6 1.4 -0.3
C 0.4 -0.2 -0.4
C 0.7 -0.3 -1.9
H -0.3 3.0 1.6
H -0.9 -2.0 -0.6
H 1.3 0.0 0.2
H 1.2 -1.2 -2.1
H -0.3 -0.3 -2.5
H 1.2 0.6 -2.3

Changing bonds at start, saddle and product (Å; atoms numbered as listed): C5–S6 1.83, 2.14, 2.80; C1–S6 6.29, 2.27, 1.76